Calculated reactions, lowest barriers found (gas phase, electronic energies; ±1.5 kJ/mol)

C/C=C(O)/C(C=O)=C/C

| product | barrier (kJ/mol) | reaction energy (kJ/mol) |
|---|---|---|
| C[C@@H]1C(O)=C(C=O)[C@H]1C | 150 | -6 |
| C/C=C1/C(=O)[C@@H](C)[C@H]1O | 183 | 12 |
| C/C=C(\C=O)C(=O)CC | 256 | -42 |